Easiest reactions found, calculated (electronic energies, gas phase; relative to separate molecules; ±0.6 kcal/mol)

Reactant: CC(C)C=N.O/C=C(\Cl)C=S
Product: CC(C)C(=N)C(O)/C(Cl)=C\S
Barrier: 34.3 kcal/mol
Reaction energy: -18.7 kcal/mol

Reactant: CC(C)C=N.O/C=C(\Cl)C=S
Product: CC(C)CNC(Cl)(C=O)C=S
Barrier: 43.4 kcal/mol
Reaction energy: -14.1 kcal/mol


Reactant: C=CC1=C(C)SC1
Product: C=CC(=C)C(C)=S
Barrier: 30.1 kcal/mol
Reaction energy: +2.5 kcal/mol

Reactant: C=CC1=C(C)SC1
Product: C=C1SC/C1=C/C
Barrier: 41.1 kcal/mol
Reaction energy: +3.4 kcal/mol